Calculated reaction path (electronic energies, gas phase; machine-learned potential, ±0.4 kcal/mol)

O[C@@H]1CO[C@@H]1S → OCC(O)C=S

12
reactant, positions in Å
O 0.9 1.4 -0.6
C 0.8 0.1 -0.2
C -0.1 -0.9 -1.0
O -0.6 -1.4 0.3
C -0.1 -0.2 1.0
S -1.3 1.0 1.4
H 0.2 1.9 -0.3
H 1.8 -0.3 -0.1
H 0.4 -1.7 -1.6
H -0.9 -0.4 -1.6
H 0.4 -0.5 1.9
H -2.0 0.9 0.3

12
transition state, 31.3 kcal/mol above the reactant
O 1.0 1.5 -0.6
C 0.9 0.2 -0.2
C -0.1 -0.7 -1.0
O -0.9 -1.1 0.2
C -0.0 -0.1 1.0
S -1.3 1.1 1.4
H 0.2 2.0 -0.3
H 1.8 -0.3 -0.1
H 0.2 -1.6 -1.5
H -0.8 -0.1 -1.7
H 0.4 -0.6 1.9
H -1.7 -0.2 0.4

12
product, -10.7 kcal/mol relative to the reactant
O 1.0 1.3 -0.7
C 0.6 0.2 -0.0
C -0.4 -0.6 -0.9
O -0.7 -1.8 -0.2
C -0.1 0.5 1.3
S -0.3 2.0 1.9
H 0.8 2.1 -0.2
H 1.4 -0.4 0.2
H 0.1 -0.8 -1.8
H -1.3 0.0 -1.1
H -0.4 -0.3 1.8
H -1.2 -2.3 -0.8

Changing bonds at start, saddle and product (Å; atoms numbered as listed): O4-C5 1.42, 1.54, 2.83; S6-H12 1.34, 1.70, 5.19; O4-H12 2.69, 1.20, 0.96